Easiest reactions found, calculated (gas phase, electronic energies; products apart, ions in contact; from a machine-learned potential, ±0.5 kcal/mol)

product, reaction energy, barrier (kcal/mol)

Start: NC1(Br)CSN1
NC1=[NH+]SC1.[Br-]	-7.8	7.8  (dissociation)
Br.N=C1CSN1	+11.0	48.8  (loss of hydrogen bromide)

Start: C=C=NC(=C=S)CN
N#CCSC#CCN	-13.7	16.8  ([3,3] sigmatropic shift)
C=C1N=C(CN)C1=S	-10.2	29.6  (ring closure (ring of 4))